Computed barriers and reaction energies (gas phase, electronic energies; reactants and products apart; closed-shell steps only; from a machine-learned potential)

C[C@@H]1[C@@:1]2(C)[CH2:2][N:3](C)[C@@:4]12O → CC([C:1](C)=[CH2:2])/[C:4](O)=[N:3]/C (rearrangement): broken C1-C4, C2-N3; barrier 33.3 ± 0.6 kcal/mol; ΔE -29.3 ± 0.6 kcal/mol

C[C@@H]1[C@@]2(C)C[N:1](C)[C@@:2]12[OH:3] → C[C@@H]1[C@@](C)(C[NH:1]C)[C:2]1=[O:3] (rearrangement): broken N1-C2, O3-H4; formed N1-H4; barrier 43.1 ± 0.6 kcal/mol; ΔE -1.3 ± 0.6 kcal/mol

* * *

CC[CH:1]=C=[C:2](C)[Cl:3] → CC[CH:1](C#[C:2]C)[Cl:3] ([1,3] shift of a group): broken C2-Cl3; formed C1-Cl3; barrier 51.4 ± 0.5 kcal/mol; ΔE -0.5 ± 0.5 kcal/mol

CCC=C=[C:1]([CH3:2])[Cl:3] → CCC=C=[C:1]=[CH2:2].[ClH:3] (loss of hydrogen chloride): broken C1-Cl3, C2-H4; formed Cl3-H4; barrier 59.2 ± 0.5 kcal/mol; ΔE 26.3 ± 0.5 kcal/mol

C[C:4](Cl)=C=[CH:3][CH2:2][CH3:1] → C[CH:4](Cl)C#[CH:3].[CH2:1]=[CH2:2] (loss of ethylene): broken C1-H5, C2-C3; formed C4-H5; barrier 60.4 ± 0.5 kcal/mol; ΔE 30.8 ± 0.5 kcal/mol

* * *

C=NC(=C)C[NH2:1].CC(=O)[C:2](Cl)=[O:3] → C=NC(=C)C[NH:1][C:2](Cl)(C(C)=O)[OH:3] (addition): broken N1-H4; formed N1-C2, H4-O3; barrier 28.4 ± 0.8 kcal/mol; ΔE -17.1 ± 0.8 kcal/mol

CC(=O)[C:3](Cl)=[O:4].NCC(N=[CH2:1])=[CH2:2] → CC(=O)[C:3]1(Cl)[CH2:1]N=C(CN)[CH2:2][O:4]1 ([4+2] cycloaddition): formed C1-C3, C2-O4; barrier 29.8 ± 0.8 kcal/mol; ΔE -27.9 ± 0.8 kcal/mol

C=NC(=[CH2:1])[CH2:2]N.CC(=O)[C:3](Cl)=[O:4] → C=N/C([CH2:1][O:4][CH:3](Cl)C(C)=O)=[CH:2]\N (addition): broken C2-H5; formed C1-O4, H5-C3; barrier 30.0 ± 0.8 kcal/mol; ΔE -10.6 ± 0.8 kcal/mol

* * *

CC[C:1](CC)([OH:2])[CH2:3][SiH3:4] → CC[C:1](CC)=[CH2:3].[OH:2][SiH3:4] (fragmentation): broken C1-O2, C3-Si4; formed O2-Si4; barrier 34.5 ± 0.6 kcal/mol; ΔE -6.3 ± 0.6 kcal/mol

CC[C:1](CC)([OH:2])[CH2:3][SiH3] → CC[C:1](CC)=[CH:3][SiH3].[OH2:2] (loss of water): broken C1-O2, C3-H4; formed O2-H4; barrier 66.6 ± 0.6 kcal/mol; ΔE 13.3 ± 0.6 kcal/mol

CC[C:1](CC)([OH:2])[CH2:3][SiH3] → CC[C:1](CC)=[O:2].[SiH3][CH3:3] (fragmentation): broken C1-C3, O2-H4; formed C3-H4; barrier 81.0 ± 0.6 kcal/mol; ΔE 5.8 ± 0.6 kcal/mol

CC[C:1](C[SiH3])([OH:2])[CH2:3]C → CC[C:1](C[SiH3])=[O:2].C[CH3:3] (loss of ethane): broken C1-C3, O2-H4; formed C3-H4; barrier 85.2 ± 0.6 kcal/mol; ΔE 6.7 ± 0.6 kcal/mol

CC[C:1](CC)([OH:2])[CH2:3][SiH3:4] → CC[C:1](CC)([CH2:3][OH:2])[SiH3:4] (rearrangement): broken C1-O2, C3-Si4; formed C1-Si4, O2-C3; barrier 86.8 ± 0.6 kcal/mol; ΔE 8.2 ± 0.6 kcal/mol

CC[C:3](C[SiH3])([CH2:2][CH3:1])[OH:4] → CC[C:3](C[SiH3])([CH3:1])[CH2:2][OH:4] (rearrangement): broken C1-C2, C3-O4; formed C1-C3, C2-O4; barrier 102.3 ± 0.6 kcal/mol; ΔE 3.7 ± 0.6 kcal/mol

* * *

CC[CH:1]1[CH2:2][CH2:3]C=N[CH2:4]1 → C(N=[CH2:4])=[CH2:3].CC[CH:1]=[CH2:2] (retro-[4+2] cycloaddition): broken C1-C4, C2-C3; barrier 67.5 ± 0.6 kcal/mol; ΔE 45.7 ± 0.6 kcal/mol

C[CH2:1][CH:2]1CC[CH:3]=N[CH2:4]1 → C/[CH:1]=[CH:2]\CC[CH2:3]N=[CH2:4] (rearrangement): broken C1-H5, C2-C4; formed C3-H5; barrier 75.5 ± 0.6 kcal/mol; ΔE 22.8 ± 0.6 kcal/mol

CC[CH:1]1[CH2:2]C[CH:3]=N[CH2:4]1 → CC/[CH:1]=[CH:2]/C[CH2:3]N=[CH2:4] (rearrangement): broken C1-C4, C2-H5; formed C3-H5; barrier 90.7 ± 0.6 kcal/mol; ΔE 23.1 ± 0.6 kcal/mol

CCC1[CH2:1][CH2:2]C=N[CH2:3]1 → CCC([CH3:1])/[CH:3]=N\C=[CH2:2] (rearrangement): broken C1-C2, C3-H4; formed C1-H4; barrier 104.8 ± 2.1 kcal/mol; ΔE 18.9 ± 0.6 kcal/mol

* * *

CC(/C=N/N)[OH:3].O/[CH:1]=N/C=[CH:2]/S → C[C@@H](/C=N/N)[O:3][C@@H:1](O)/N=C\[CH2:2]S (addition): broken O3-H4; formed C1-O3, C2-H4; barrier 39.2 ± 0.8 kcal/mol; ΔE -8.5 ± 0.8 kcal/mol

* * *

CC[C@H](F)[C@@:1](CC)([NH2:2])[F:3] → CCC(F)[C:1](CC)=[NH:2].[FH:3] (loss of hydrogen fluoride): broken C1-F3, N2-H4; formed F3-H4; barrier 39.7 ± 0.6 kcal/mol; ΔE 14.3 ± 0.6 kcal/mol

CC[C@H:1](F)[C@:2](N)(CC)[F:3] → CC/[C:1](F)=[C:2](/N)CC.[FH:3] (loss of hydrogen fluoride): broken C1-H4, C2-F3; formed F3-H4; barrier 41.3 ± 0.6 kcal/mol; ΔE 17.5 ± 0.6 kcal/mol

CC[C@](F)([C@@H:1](F)CC)[NH2:2] → CCC(F)([C-:1](F)CC)[NH3+:2] ([1,3] hydrogen shift): broken C1-H3; formed N2-H3; barrier 79.2 ± 0.6 kcal/mol; ΔE 77.6 ± 0.6 kcal/mol

CC[C@H](F)[C@](F)([NH2:1])[CH2:2]C → CC[C@H](F)[C@](F)([NH3+:1])[CH-:2]C ([1,3] hydrogen shift): broken C2-H3; formed N1-H3; barrier 79.9 ± 0.6 kcal/mol; ΔE 79.1 ± 0.6 kcal/mol

CC[C@H](F)[C@:1](F)([NH2:2])[CH2:3]C → CCC(F)[C:1](F)=[NH:2].C[CH3:3] (loss of ethane): broken C1-C3, N2-H4; formed C3-H4; barrier 102.7 ± 0.6 kcal/mol; ΔE 19.1 ± 0.6 kcal/mol

CC[C@H:1](F)[C@@:2](F)(CC)[NH2:3] → CC[C:2](F)=[NH:3].CC[CH2:1]F (fragmentation): broken C1-C2, N3-H4; formed C1-H4; barrier 107.7 ± 0.6 kcal/mol; ΔE 18.3 ± 0.6 kcal/mol

* * *

C=C(C)C1C[NH:1]C(=[O:2])S1 → C=C(C)C1C[N:1]=C([OH:2])S1 ([1,3] hydrogen shift): broken N1-H3; formed O2-H3; barrier 53.1 ± 0.6 kcal/mol; ΔE 12.4 ± 0.6 kcal/mol

C=C(C)C1C[NH:1][C:2](=O)[S:3]1 → C=C(C)C(C[N:1]=[C:2]=O)[SH:3] (rearrangement): broken N1-H4, C2-S3; formed S3-H4; barrier 68.4 ± 0.6 kcal/mol; ΔE 16.0 ± 0.6 kcal/mol

C=C(C)[CH:1]1CN[C:2](=O)[S:3]1 → C=C(C)[C:1](CN[CH:2]=O)=[S:3] (rearrangement): broken C1-H4, C2-S3; formed C2-H4; barrier 81.8 ± 0.6 kcal/mol; ΔE 18.1 ± 0.6 kcal/mol

C[C:2](C1C[NH:3]C(=[O:4])S1)=[CH2:1] → C[C@@H:2]1[C@H]2C[N:3]=C(S2)[O:4][CH2:1]1 (rearrangement): broken N3-H5; formed C1-O4, C2-H5; barrier 93.6 ± 0.6 kcal/mol; ΔE 57.0 ± 0.6 kcal/mol

C=C(C)[CH:1]1SC(=O)[NH:3][CH2:2]1 → C=C(C)[CH2:1]SC(=O)[N:3]=[CH2:2] (rearrangement): broken C1-C2, N3-H4; formed C1-H4; barrier 111.0 ± 0.7 kcal/mol; ΔE 26.1 ± 0.6 kcal/mol